Calculated reaction path (gas phase, electronic energies; ±0.6 kcal/mol)

N#CCC([O-])c1ccc(F)cc1 → C=C=NC1C=C(F)C=C/C1=C\[O-] ([3,3] sigmatropic shift)

Start (Å)
C -0.55 0.12 -1.66
O -1.81 0.33 -1.99
C -0.33 -0.29 -0.20
C -1.38 -0.07 0.70
C -1.26 -0.42 2.04
C -0.09 -1.01 2.47
F 0.03 -1.37 3.78
C 0.96 -1.27 1.61
C 0.83 -0.90 0.27
H -0.01 -0.66 -2.27
H -2.28 0.36 0.28
H -2.07 -0.26 2.75
H 1.86 -1.74 1.99
H 1.65 -1.09 -0.41
C 0.28 1.45 -1.92
C 1.73 1.36 -1.77
N 2.88 1.24 -1.67
H 0.04 1.75 -2.93
H -0.11 2.21 -1.24

Saddle point (Å), 35.0 kcal/mol above the start
C -0.92 -0.71 -1.84
O -2.07 -0.58 -2.28
C -0.50 -0.65 -0.48
C -1.41 -0.35 0.55
C -1.07 -0.44 1.87
C 0.23 -0.92 2.16
F 0.52 -1.16 3.47
C 1.17 -1.19 1.23
C 0.91 -0.83 -0.16
H -0.10 -0.93 -2.56
H -2.42 -0.09 0.25
H -1.76 -0.23 2.68
H 2.14 -1.55 1.53
H 1.46 -1.42 -0.89
C 0.55 2.58 -1.34
C 1.26 1.57 -0.85
N 1.87 0.63 -0.41
H 0.48 2.72 -2.41
H 0.04 3.26 -0.68

Product (Å), +34.2 kcal/mol from the start
C -0.90 -0.88 -1.92
O -2.04 -0.76 -2.40
C -0.49 -0.70 -0.57
C -1.41 -0.37 0.43
C -1.08 -0.38 1.77
C 0.22 -0.86 2.09
F 0.47 -1.08 3.41
C 1.18 -1.16 1.19
C 0.96 -0.79 -0.24
H -0.06 -1.16 -2.60
H -2.43 -0.14 0.12
H -1.78 -0.15 2.56
H 2.13 -1.56 1.51
H 1.49 -1.46 -0.91
C 0.58 2.72 -1.04
C 1.16 1.57 -0.74
N 1.75 0.54 -0.47
H 0.41 2.98 -2.07
H 0.21 3.36 -0.25

Bond lengths, start to saddle to product (Å; atoms in order): C1–C15 1.59, 3.65, 3.99; C9–N17 3.54, 1.76, 1.56


C=CCC1CC1=O → C=CCC=C.[C-]#[O+] (retro-[2+1] cycloaddition)

Start (Å)
O 1.58 -1.73 1.26
C 1.25 -0.58 1.21
C 0.20 0.39 0.91
C 1.65 0.83 1.30
C -0.27 0.59 -0.52
C -1.46 -0.27 -0.84
C -1.45 -1.24 -1.75
H -0.55 0.56 1.68
H 2.27 1.24 0.51
H 1.80 1.27 2.28
H -0.52 1.64 -0.66
H 0.55 0.35 -1.20
H -2.36 -0.08 -0.28
H -0.56 -1.47 -2.32
H -2.33 -1.84 -1.94

Saddle point (Å), 39.1 kcal/mol above the start
O 1.83 -1.62 0.71
C 1.81 -0.49 1.02
C 0.14 0.61 0.88
C 1.51 0.92 1.31
C -0.19 0.54 -0.59
C -1.50 -0.15 -0.82
C -1.63 -1.31 -1.47
H -0.52 0.16 1.60
H 2.11 1.58 0.70
H 1.66 1.13 2.36
H -0.23 1.55 -1.03
H 0.58 -0.01 -1.15
H -2.38 0.33 -0.40
H -0.77 -1.81 -1.88
H -2.60 -1.77 -1.59

Product (Å), -18.7 kcal/mol from the start
O 2.70 -2.75 0.62
C 3.29 -1.92 1.11
C -0.15 1.11 0.87
C 1.10 1.05 1.31
C -0.55 0.93 -0.57
C -1.58 -0.14 -0.75
C -1.44 -1.21 -1.52
H -0.96 1.32 1.56
H 1.92 0.84 0.64
H 1.33 1.19 2.36
H -0.95 1.88 -0.95
H 0.34 0.69 -1.17
H -2.51 -0.00 -0.20
H -0.53 -1.38 -2.07
H -2.22 -1.95 -1.61

Bond lengths, start to saddle to product (Å; atoms in order): C2–C3 1.46, 2.01, 4.60; C2–C4 1.47, 1.46, 3.70